Isomers, calculated energies in kJ/mol (electronic energies, gas phase; best shapes found; ±3 kJ/mol)

N[C@@H]1O[C@H](C=O)[SiH2]O[C@H]1CO < N[C@H](O[C@@H]([SiH3])C=O)C(=O)CO < NC(O/C([SiH3])=C/O)C(=O)CO
0, 153, 189

C/C(=C\C1=CC1=O)CN < CC(=C/N)/C=C1/CC1=O < C=C(/C=C1\CC1=O)CN < CC1(CC2=CC2=O)CN1 < CC1(/C=C2\CC2=O)CN1
0, 11, 49, 60, 92